Ring opening, calculated barrier and reaction energy (gas phase, no zero-point energy; closed-shell steps only)

barrier, reaction energy in kJ/mol
CN1CC2=C(C1)OO2 → CN1CC(=O)C(=O)C1: 35 ± 9, -481 ± 2
N#CC1=C2[C@@H]1[C@@]2(N)O → N#CC1=CC/1=C(/N)O: 93 ± 2, -70 ± 2
CCCC1(Cl)C=CC1=O → CCC/C(Cl)=C\C=C=O: 118 ± 3, -9 ± 3
O[C]C1=C(O)C1 → C=C([C]O)[C]O: 119 ± 1, 56 ± 1
C/C(S)=C1\OCN1N → C=[N+](N)/C([O-])=C(/C)S: 128 ± 2, 15 ± 2
C=CC1=C(C(F)Br)C(=S)C1 → C=CC(=C)C(=C=S)C(F)Br: 132 ± 3, 27 ± 3
C=NC1CC=C1C=O → C=C/C(C=O)=C\N=C: 149 ± 3, -54 ± 2
C/C(=N\N)C1=C(O)C(Cl)C1 → C=C(/C(O)=C/Cl)/C(C)=N/N: 162 ± 3, -1 ± 3
C=C1C=CC1(C)OC(O)O → C=C=C/C=C(\C)OC(O)O: 171 ± 2, 10 ± 2
CC(O)N1CN1O → [CH2-]/[N+](=N\O)C(C)O: 176 ± 9, 9 ± 2
CCC(N)C1(C)NN1 → CCC(N)/C(C)=[NH+]/[NH-]: 211 ± 2, 26 ± 2
C1=NC1C1CSC1 → C#[N+][CH-]C1CSC1: 228 ± 2, 45 ± 2
CC1=C(Cl)C(C)NC(=S)N1C → C/C=C(Cl)\C(C)=[N+](\C)C(=N)[S-]: 231 ± 3, 177 ± 3